[R]C(=O)CC=O ([1,3] hydrogen shift): computed barriers for 40 substituents R (electronic energies, gas phase; closed-shell steps only; lowest routes found; from a machine-learned potential)

R = aminomethyl: NCC(=O)CC=O → NCC(=O)/C=C/O

barrier, kJ/mol
CC(C)(C)C(=O)CC=O → CC(C)(C)C(=O)/C=C/O: 260 ± 2
O=CCC(=O)c1ccncc1 → O=C(/C=C/O)c1ccncc1: 254 ± 3
C=CCC(=O)CC=O → C=CCC(=O)/C=C/O: 260 ± 1
O=CCC(=O)CCl → O=C(/C=C/O)CCl: 255 ± 2
NCC(=O)CC=O → NCC(=O)/C=C/O: 257 ± 2
CP(C)C(=O)CC=O → CP(C)C(=O)/C=C/O: 259 ± 2
CC(C)C(=O)CC=O → CC(C)C(=O)/C=C/O: 260 ± 1
COC(=O)C(=O)CC=O → COC(=O)C(=O)/C=C/O: 253 ± 2
CC#CC(=O)CC=O → CC#CC(=O)/C=C/O: 255 ± 1
N#CCC(=O)CC=O → N#CCC(=O)/C=C/O: 254 ± 2
CC(=O)C(=O)CC=O → CC(=O)C(=O)/C=C/O: 241 ± 2
O=CCC(=O)B(O)O → O=C(/C=C/O)B(O)O: 252 ± 2
O=CCC(=O)C(F)(F)F → O=C(/C=C/O)C(F)(F)F: 246 ± 3
O=CCC(=O)c1ccco1 → O=C(/C=C/O)c1ccco1: 262 ± 2
CSC(=O)CC=O → CSC(=O)/C=C/O: 260 ± 2
CC(=O)OC(=O)CC=O → CC(=O)OC(=O)/C=C/O: 262 ± 2
O=CCC(=O)Cl → O=C(Cl)/C=C/O: 251 ± 2
CCC(=O)CC=O → CCC(=O)/C=C/O: 258 ± 1
CS(=O)C(=O)CC=O → CS(=O)C(=O)/C=C/O: 254 ± 2
COC(=O)CC=O → COC(=O)/C=C/O: 260 ± 1
O=CCC(=O)[SiH3] → O=C([SiH3])/C=C/O: 257 ± 2
O=CCC(=O)CF → O=C(/C=C/O)CF: 250 ± 2
C#CC(=O)CC=O → C#CC(=O)/C=C/O: 252 ± 1
C=CC(=O)CC=O → C=CC(=O)/C=C/O: 258 ± 1
N#CC(=O)CC=O → N#CC(=O)/C=C/O: 244 ± 2
O=CCC(=O)Br → O=C(Br)/C=C/O: 250 ± 2
O=CCC(=O)OC(F)(F)F → O=C(/C=C/O)OC(F)(F)F: 252 ± 3
CC(=O)CC=O → CC(=O)/C=C/O: 257 ± 1
O=CCC(=O)CCO → O=C(/C=C/O)CCO: 265 ± 1
O=CCC(=O)C=O → O=CC(=O)/C=C/O: 244 ± 2
O=CCC(=O)C1CO1 → O=C(/C=C/O)C1CO1: 251 ± 1
O=CCC=O → O=C/C=C/O: 252 ± 1
CN(C)C(=O)CC=O → CN(C)C(=O)/C=C/O: 264 ± 2
O=CCC(=O)O → O=C(O)/C=C/O: 258 ± 1
O=CCC(=O)C1CCC1 → O=C(/C=C/O)C1CCC1: 258 ± 2
O=CCC(=O)C1CC1 → O=C(/C=C/O)C1CC1: 256 ± 1
CC(=O)CC(=O)CC=O → CC(=O)CC(=O)/C=C/O: 263 ± 2
O=CCC(=O)F → O=C(F)/C=C/O: 253 ± 2
COCC(=O)CC=O → COCC(=O)/C=C/O: 261 ± 1
O=CCC(=O)c1ccc(F)cc1 → O=C(/C=C/O)c1ccc(F)cc1: 254 ± 4